Calculated reactions, lowest barriers found (electronic energies, gas phase; products apart; closed-shell steps only; from a machine-learned potential)

From N#CCSCCN

| product | barrier (eV) | reaction energy (eV) | kind |
|---|---|---|---|
| C=C=N.NCC=S | 2.42 ± 0.02 | 1.98 ± 0.02 |  |
| N=C1CSCC1N | 3.94 ± 0.09 | -0.23 ± 0.02 |  |
| C=N.CSCC#N | 4.74 ± 0.02 | 0.98 ± 0.02 |  |

* * *

From CC1(O)CCNCOC1

| product | barrier (eV) | reaction energy (eV) | kind |
|---|---|---|---|
| C=NCCC(C)(O)CO | 2.49 ± 0.03 | 0.22 ± 0.03 |  |
| CC1=CCNCOC1.O | 3.06 ± 0.03 | 0.63 ± 0.03 | loss of water |
| C=CC(C)(O)COCN | 3.07 ± 0.03 | 0.54 ± 0.03 |  |
| CCC(=O)CCNCO | 3.45 ± 0.03 | -0.18 ± 0.03 |  |
| COCNCCC(C)=O | 3.69 ± 0.03 | 0.22 ± 0.03 |  |
| C.O=C1CCNCOC1 | 3.75 ± 0.03 | 0.35 ± 0.03 | loss of methane |
| CCNCOCC(C)=O | 3.75 ± 0.03 | 0.29 ± 0.03 |  |
| C=NCOCC(C)(C)O | 4.73 ± 0.03 | 0.58 ± 0.03 |  |